Isomers, calculated energies in kcal/mol (gas phase, electronic energies; best shapes found)

N[C@@H]1CC(=O)[C@]2(F)O[C@H]12  0.0
N[C@H]1[C@H]2O[C@]3(F)O[C@@H]3[C@@H]12  26.1 ± 0.6
[NH2+]=CC1CC([O-])=C(F)O1  42.2 ± 2.1
N[C@@H]1C[C@@H]1OC(F)=C=O  48.9 ± 0.6

COC(=O)/C(Cl)=C(\C)F  0.0
C[C@@]1(F)OC[C@]1(Cl)C=O  13.5 ± 0.6
C[C@@]1(F)OC[C@@]1(Cl)C=O  14.1 ± 0.6
COC(C)(F)C(Cl)=C=O  20.1 ± 0.6
CO[C@@]1(F)C[C@]1(Cl)C=O  30.3 ± 0.6

SC1=CNNCC1  0.0
S=C1CCNNC1  1.0 ± 0.5
SC1=CCNNC1  3.2 ± 0.5
C=C(S)CCN=N  12.7 ± 0.5
C=NNCCC=S  14.9 ± 0.5
SC12CCNN1C2  17.0 ± 0.5
[S-]C1CC=[NH+]NC1  37.1 ± 0.5
[S-]C1=CN[NH2+]CC1  38.4 ± 0.5
[S-][C@@]12C[NH2+]N[C@@H]1C2  52.1 ± 0.5

CC(=S)CNC=O  0.0
C=C(C)SNC=O  11.1 ± 0.5
CC(=S)COC=N  18.7 ± 0.5
C=C(C)S/C=[NH+]/[O-]  60.8 ± 0.5
C=C(C)SC1NO1  69.8 ± 0.5